Ring closure (ring of 4), calculated (gas phase, electronic energies; closed-shell steps only)

(barrier, reaction energy; eV)
O=C=C=NC(Br)=C=O>>O=C=C1N=C(Br)C1=O  0.40 ± 0.02  -0.70 ± 0.02
C/C=C(\C=N)C(S)=C=O>>CC1C(=O)C(S)=C1C=N  1.38 ± 0.03  -0.05 ± 0.03
C=C1B(O)C(O)SC1=C=O>>O=C1CC2=C1SC(O)B2O  1.43 ± 0.03  0.01 ± 0.03
C/N=N\C(=S)CO>>CN1N=C(CO)S1  1.52 ± 0.09  0.02 ± 0.02
S=C1C2=CCC1CO2>>C1OC2=C3S[C@H]2C[C@H]13  1.53 ± 0.09  0.17 ± 0.03
C=C(COC)/C(CC)=C(\C)N>>CCC1=C(COC)CC1(C)N  1.58 ± 0.03  0.31 ± 0.03
CC1=C(C=S)CC1>>CC12CCC1=CS2  1.77 ± 0.02  0.96 ± 0.02
FC(=S)C1=CN=CC1>>FC1=C2CC=NC2S1  1.81 ± 0.02  1.23 ± 0.02
CC(C)=C1CCCOC1=N>>CC1(C)NC2=C1CCCO2  2.22 ± 0.03  0.97 ± 0.03
CC1CO/C1=C(Cl)\N=C/Cl>>C[C@H]1CO[C@@]12C(Cl)=N[C@H]2Cl  2.23 ± 0.03  0.06 ± 0.03
C/C=C(\Cl)C(=O)CC>>CCC1=C(Cl)C(C)O1  2.29 ± 0.02  1.13 ± 0.02
C#C[C@H]1NS[C@@H]1C>>CC1S[NH+]2C=[C-]C12  2.41 ± 0.02  2.21 ± 0.02